Isomers, calculated energies in kcal/mol (gas phase, no zero-point energy; best shapes found; from a machine-learned potential, ±0.6 kcal/mol)

| isomer | energy |
|---|---|
| N#CC(N)(F)CBr | 0.0 |
| N#CC(N)(Br)CF | 3.4 |
| NC(=C=NBr)CF | 43.5 |

| isomer | energy |
|---|---|
| C[C@@H]1OC(=O)[C@@]1(C)S | 0.0 |
| C/C=C(\S)C(=O)OC | 1.4 |
| C/C=C(/S)C(=O)OC | 5.9 |
| COC1=C(S)C(C)O1 | 40.2 |
| CO[C@@]12O[C@@H](C)[C@@H]1S2 | 43.6 |

| isomer | energy |
|---|---|
| NC1=NC(CO)C1 | 0.0 |
| C=C(N)/N=C/CO | 2.5 |
| C=C(N)NC1CO1 | 18.0 |

| isomer | energy |
|---|---|
| C=C/C(C)=C(/F)C(C)C | 0.0 |
| CC1=CCC1(F)C(C)C | 6.3 |
| C=C=CCC(F)C(C)C | 16.4 |